Calculated relative energies of isomers, kcal/mol (gas phase, electronic energies; best shapes found; from a machine-learned potential)

NN=C=C(O)[SiH3]  0
N[N+]([SiH3])=C=C[O-]  6 ± 1
NN([SiH3])C#CO  10 ± 1
N=[N+]([SiH3])/[C-]=C/O  17 ± 1
N[N+](=[SiH2])/[C-]=C/O  32 ± 1

C[C@]1(O)C[C@@H](N)CO1  0
C[C@]1(O)C[C@H](N)CO1  1 ± 1
CC(=O)CC(N)CO  2 ± 1
N[C@H]1COC[C@@H](O)C1  8 ± 1
C=C(O)CC(N)CO  15 ± 1
C[C@]1(O)C[C@@H](CO)N1  19 ± 1

C#CC(=S)C(=C)S  0
C#CC1(S)SC1=C  15 ± 1
C#CC1(S)CC1=S  23 ± 1
C#C[C@]12C[C@]1(S)S2  27 ± 1
C#CC(=[SH+])C(=C)[S-]  29 ± 2

CCC(CN)C(C)=O  0
COC1(C)CCNC1  16 ± 1
C=CC(C)(CN)OC  26 ± 1